[4+2] cycloaddition, calculated (gas phase, electronic energies; relative to separate molecules)

(barrier, reaction energy; kcal/mol)
- C=C=C1SB1S.S=CC1=CS1 → S[B-]1=C(C2=[S+]C=C3SC3C2)S1: 9 ± 1, -73 ± 1
- C=C(S)N=N.CC(C)(Br)C=N → CC(C)(Br)C1NCC(S)=NN1: 18 ± 1, -34 ± 1
- C=Cc1c[nH]n(O)oo1.S=C=C=CS → ON1N[C@@H]2C(=CCC(=C=S)[C@H]2S)OO1: 20 ± 1, -50 ± 1
- C1=NC=NCC1.O=C=C1O[SiH2]1 → O=C1[C@@H]2CCN(C=N2)[C@@]12O[SiH2]2: 23 ± 2, -44 ± 1
- C=CC1=COO1.F/N=C(/Cl)SCl → FN1CC=C2OO[C@@H]2[C@]1(Cl)SCl: 23 ± 1, -21 ± 1
- C=C=C(C)C=C.O=C(S)Cl → C=C1C(C)=CCOC1(S)Cl: 32 ± 1, -27 ± 1